[1,3] hydrogen shift, calculated barrier and reaction energy (gas phase, electronic energies; closed-shell steps only; from a machine-learned potential)

barrier, reaction energy in kcal/mol
- CC(CN)C(O)=S → C/C(C[NH3+])=C(/O)[S-]: 51.2 ± 0.5, 32.9 ± 0.5
- NOC(N)C#CCO → NC(=C=[C-]CO)O[NH3+]: 65.3 ± 0.6, 62.7 ± 0.6
- NCCNC(=O)CCCl → NCC[NH2+]/C([O-])=C/CCl: 76.8 ± 0.6, 37.5 ± 0.6
- C/[O+]=C/CO → CO[C]C[OH2+]: 51.6 ± 0.2, 48.1 ± 0.2
- COC(=O)CC(=N)[O-] → CO/C([O-])=C\C(N)=O: 41.0 ± 0.6, -7.1 ± 0.6
- CC1OC=CC1=O → Cc1occc1O: 75.0 ± 0.3, 5.4 ± 0.3
- CC/N=C/PS/C=N\O → CCN/C=P/S/C=N\O: 41.6 ± 0.6, -6.2 ± 0.6
- CCCNC(N)=O → CCCNC(=N)O: 46.8 ± 0.5, 14.8 ± 0.5
- COC(=O)C(=O)C(C)O → COC(=O)/C(O)=C(/C)O: 77.4 ± 0.4, -5.4 ± 0.4
- CC(=O)/C(F)=C(\C)C=O → C=C(O)/C(F)=C(\C)C=O: 73.7 ± 0.6, 15.3 ± 0.6
- C=C(N)C(C)(C)CCC → CCCC(C)(C)C(C)=N: 62.8 ± 0.6, -2.9 ± 0.6
- N=C1NNCO1 → NC1=NNCO1: 52.8 ± 0.4, -4.8 ± 0.4
- CS(=O)C1CC1=O → [CH2-][S+](O)C1CC1=O: 52.5 ± 0.5, 30.2 ± 0.5
- C[C@@H](N)[C@](O)(Br)PC=O → C[C@@H](N)[C@](O)(Br)/P=C/O: 50.5 ± 0.6, 2.9 ± 0.6
- N/C([O-])=C/OC(F)(F)F → N=C([O-])COC(F)(F)F: 35.4 ± 0.6, -14.3 ± 0.6